Lowest calculated barriers found (gas phase, no zero-point energy; reactants and products apart; closed-shell steps only; from a machine-learned potential)

reactant: C/C=N\CC(C)(CC)OC
product: C/C=C(\C)OC.C=NCC
barrier: 2.66 ± 0.03 eV
reaction energy: 0.99 ± 0.03 eV

reactant: C/C=N\CC(C)(CC)OC
product: C=C(CC)C/N=C\C.CO
barrier: 3.03 ± 0.03 eV
reaction energy: 0.86 ± 0.03 eV

reactant: C/C=N\CC(C)(CC)OC
product: C/C=N\CC(C)CC.C=O
barrier: 3.90 ± 0.09 eV
reaction energy: 0.56 ± 0.03 eV

reactant: C/C=N\CC(C)(CC)OC
product: C=C(C/N=C\C)OC.CC
barrier: 5.02 ± 0.03 eV
reaction energy: 0.91 ± 0.03 eV

* * *

reactant: CN1N[SiH2]CC1(C)C(=O)CN
product: C=NN[SiH2]C/C(C)=C(\O)CN
barrier: 2.12 ± 0.03 eV
reaction energy: 0.25 ± 0.03 eV

reactant: CN1N[SiH2]CC1(C)C(=O)CN
product: C[C-]1C[SiH2]N=[N+]1C.NCC=O
barrier: 2.66 ± 0.03 eV
reaction energy: 1.51 ± 0.03 eV

reactant: CN1N[SiH2]CC1(C)C(=O)CN
product: C=C(C[SiH2]NNC)C(=O)CN
barrier: 2.94 ± 0.03 eV
reaction energy: 0.44 ± 0.03 eV

reactant: CN1N[SiH2]CC1(C)C(=O)CN
product: CN1[NH2+][SiH-]CC1(C)C(=O)CN
barrier: 3.06 ± 0.03 eV
reaction energy: 1.33 ± 0.03 eV

reactant: CN1N[SiH2]CC1(C)C(=O)CN
product: C=NC(C)(C[SiH2]N)C(=O)CN
barrier: 3.37 ± 0.03 eV
reaction energy: -0.71 ± 0.03 eV

* * *

reactant: CCC(C)(C)SOCN
product: CC=C(C)C.NCOS
barrier: 2.92 ± 0.03 eV
reaction energy: 1.11 ± 0.03 eV

reactant: CCC(C)(C)SOCN
product: C=C(C)CC.NCOS
barrier: 3.04 ± 0.09 eV
reaction energy: 1.15 ± 0.03 eV

reactant: CCC(C)(C)SOCN
product: CCC(C)(C)S.NC=O
barrier: 3.31 ± 0.03 eV
reaction energy: -0.75 ± 0.03 eV

reactant: CCC(C)(C)SOCN
product: CCC(C)(OCN)SC
barrier: 3.45 ± 0.03 eV
reaction energy: -0.30 ± 0.03 eV

* * *

reactant: N#CC(=O)C=O.NC(O)CNO
product: N=C(C(=O)C=O)N(O)CC(N)O
barrier: 1.81 ± 0.04 eV
reaction energy: -0.75 ± 0.04 eV

* * *

reactant: C=C1C(F)N=CN1C[SiH3]
product: C=[SiH2].CC1=NC=NC1F
barrier: 2.82 ± 0.03 eV
reaction energy: 1.54 ± 0.03 eV

reactant: C=C1C(F)N=CN1C[SiH3]
product: C=C1C(F)N=CN1[SiH2]C
barrier: 3.15 ± 0.03 eV
reaction energy: -1.43 ± 0.03 eV

reactant: C=C1C(F)N=CN1C[SiH3]
product: [C-]#[N+]C(F)C(=C)NC[SiH3]
barrier: 3.55 ± 0.03 eV
reaction energy: 1.09 ± 0.03 eV

reactant: C=C1C(F)N=CN1C[SiH3]
product: C=C/C(F)=N\C=N\C[SiH3]
barrier: 4.25 ± 0.03 eV
reaction energy: 0.43 ± 0.03 eV

* * *

reactant: CC1(C#N)OCCCO1
product: CC(=C=N)OCCC=O
barrier: 3.11 ± 0.03 eV
reaction energy: 1.64 ± 0.03 eV

reactant: CC1(C#N)OCCCO1
product: C=C(C#N)OCCCO
barrier: 3.16 ± 0.03 eV
reaction energy: 0.83 ± 0.03 eV

reactant: CC1(C#N)OCCCO1
product: C[C@@]12[C]N[C@@H](CCO1)O2
barrier: 3.71 ± 0.03 eV
reaction energy: 1.54 ± 0.03 eV

reactant: CC1(C#N)OCCCO1
product: C=CCOC(C)(O)C#N
barrier: 3.84 ± 0.03 eV
reaction energy: 0.65 ± 0.03 eV

reactant: CC1(C#N)OCCCO1
product: C[C@]12OC[C@H](CO1)C2=N
barrier: 4.27 ± 0.03 eV
reaction energy: 0.41 ± 0.03 eV

* * *

reactant: CO[C@@]1(N)OC[C@@]1(C)Cl
product: COC(=N)C(C)(Cl)CO
barrier: 1.60 ± 0.03 eV
reaction energy: -0.62 ± 0.03 eV

reactant: CO[C@@]1(N)OC[C@@]1(C)Cl
product: C=O.CO/C(N)=C(/C)Cl
barrier: 1.60 ± 0.03 eV
reaction energy: 0.99 ± 0.03 eV

reactant: CO[C@@]1(N)OC[C@@]1(C)Cl
product: C=C(C)Cl.COC(N)=O
barrier: 2.12 ± 0.03 eV
reaction energy: -0.80 ± 0.03 eV

reactant: CO[C@@]1(N)OC[C@@]1(C)Cl
product: CC1(Cl)COC1=N.CO
barrier: 2.44 ± 0.03 eV
reaction energy: 0.61 ± 0.03 eV

reactant: CO[C@@]1(N)OC[C@@]1(C)Cl
product: C=C1COC1(N)OC.Cl
barrier: 2.72 ± 0.03 eV
reaction energy: 1.02 ± 0.03 eV

* * *

reactant: NCSNN.O=NPC=S
product: NCSNNSCPN=O
barrier: 1.47 ± 0.09 eV
reaction energy: -0.71 ± 0.09 eV

* * *

reactant: N#CC1CSC1.[SiH3]C1C=C1
product: [SiH3][C@@H]1C[C@H]1N=C=C1CSC1
barrier: 1.36 ± 0.03 eV
reaction energy: -0.98 ± 0.03 eV

reactant: N#CC1CSC1.[SiH3]C1C=C1
product: [SiH3]C1=CC1/N=C/C1CSC1
barrier: 1.58 ± 0.03 eV
reaction energy: -0.61 ± 0.03 eV

reactant: N#CC1CSC1.[SiH3]C1C=C1
product: C1=CC1[SiH2]/N=C/C1CSC1
barrier: 1.97 ± 0.03 eV
reaction energy: -0.99 ± 0.03 eV

* * *

reactant: C=N/C(=N\C)C(C)CC
product: CCC(C)C1=NCN1C
barrier: 2.27 ± 0.03 eV
reaction energy: 0.29 ± 0.03 eV

reactant: C=N/C(=N\C)C(C)CC
product: C/C=C\C.CN=C=NC
barrier: 2.62 ± 0.03 eV
reaction energy: 0.93 ± 0.03 eV

reactant: C=N/C(=N\C)C(C)CC
product: C=C.C=N/C(=C\C)NC
barrier: 2.63 ± 0.03 eV
reaction energy: 1.38 ± 0.03 eV

reactant: C=N/C(=N\C)C(C)CC
product: C=N/C(NC)=C(\C)CC
barrier: 2.86 ± 0.03 eV
reaction energy: 0.24 ± 0.03 eV

reactant: C=N/C(=N\C)C(C)CC
product: C=N[C-]([NH+]=C)C(C)CC
barrier: 3.30 ± 0.03 eV
reaction energy: 1.20 ± 0.03 eV

reactant: C=N/C(=N\C)C(C)CC
product: CCC(C)C1=NCCN1
barrier: 3.65 ± 0.03 eV
reaction energy: -1.01 ± 0.03 eV

reactant: C=N/C(=N\C)C(C)CC
product: C#N.CCC(C)/C=N/C
barrier: 3.74 ± 0.03 eV
reaction energy: 0.28 ± 0.03 eV

* * *

reactant: CC#CC(C)CCC
product: C=CC.CC=C=CC
barrier: 2.63 ± 0.02 eV
reaction energy: 1.14 ± 0.02 eV

reactant: CC#CC(C)CCC
product: C/C=C1/CC1CCC
barrier: 3.95 ± 0.09 eV
reaction energy: 0.33 ± 0.01 eV

reactant: CC#CC(C)CCC
product: C#CC.C/C=C/CC
barrier: 4.70 ± 0.01 eV
reaction energy: 1.13 ± 0.01 eV

* * *

reactant: CSP(C)C#CS
product: CP=C=C=S.CS
barrier: 1.27 ± 0.02 eV
reaction energy: 1.23 ± 0.02 eV

reactant: CSP(C)C#CS
product: CSP(C)C=C=S
barrier: 1.87 ± 0.02 eV
reaction energy: -0.58 ± 0.02 eV

reactant: CSP(C)C#CS
product: C=S.CP=C=CS
barrier: 2.06 ± 0.02 eV
reaction energy: 1.74 ± 0.02 eV